Computed reactions, easiest found (electronic energies, gas phase; relative to separate molecules; products apart, ions in contact; closed-shell steps only)

C[C@@]1(Cl)N=N[C@H]1Cl

| product | barrier (eV) | reaction energy (eV) | kind |
|---|---|---|---|
| C/C(Cl)=N\N=C\Cl | 1.34 ± 0.02 | -0.57 ± 0.02 | ring opening |
| C=C1N=NC1Cl.Cl | 2.81 ± 0.02 | 0.97 ± 0.02 | loss of hydrogen chloride |
| CC1=NN=C1Cl.Cl | 2.99 ± 0.02 | 1.46 ± 0.02 | loss of hydrogen chloride |

C=C1CO[C@@H](O)[C@H](N)C1

| product | barrier (eV) | reaction energy (eV) | kind |
|---|---|---|---|
| C=C(CO)CC(N)C=O | 2.07 ± 0.03 | 0.46 ± 0.03 |  |
| C=C(C)COC(O)C=N | 2.41 ± 0.03 | 0.69 ± 0.03 |  |
| C=C(C)CC(N)C(=O)O | 2.79 ± 0.03 | -0.74 ± 0.03 |  |
| C=C(CO)C/C(N)=C/O | 3.25 ± 0.03 | 0.56 ± 0.03 |  |

O=C=C=C1CCCB(O)O1

| product | barrier (eV) | reaction energy (eV) | kind |
|---|---|---|---|
| O=BCCCC(=O)C=C=O | 2.18 ± 0.04 | 0.62 ± 0.03 |  |
| O=C1C#COB(O)CCC1 | 2.83 ± 0.03 | 1.14 ± 0.03 | [1,5] shift of a group |
| C=CCC(=C=C=O)OBO | 2.93 ± 0.03 | 1.18 ± 0.03 |  |
| O=C=CC1=CCCB(O)O1 | 3.16 ± 0.03 | -0.39 ± 0.03 |  |
| O=C=C=C=CCCB(O)O | 3.38 ± 0.03 | 0.93 ± 0.03 |  |
| O=C=C1CC12CCB(O)O2 | 3.54 ± 0.09 | 0.61 ± 0.03 |  |

C=CNC#CCC

| product | barrier (eV) | reaction energy (eV) | kind |
|---|---|---|---|
| CCC1=[C-][NH+]=CC1 | 1.81 ± 0.02 | 0.61 ± 0.02 | ring closure (ring of 5) |
| C/C=N/C#CCC | 2.77 ± 0.02 | -0.23 ± 0.02 | [1,3] hydrogen shift |
| C#C.CCC=C=N | 2.80 ± 0.02 | 1.11 ± 0.02 | loss of acetylene |
| CCC1=CN=CC1 | 3.09 ± 0.02 | -1.69 ± 0.02 |  |

CC(C(=O)Cl)P(C)N

| product | barrier (eV) | reaction energy (eV) | kind |
|---|---|---|---|
| C/C=C(\O)Cl.CP=N | 2.03 ± 0.02 | 2.28 ± 0.03 |  |
| C[C@@H]1P(C)N[C@@]1(O)Cl | 2.33 ± 0.02 | 0.81 ± 0.02 |  |
| CC(Cl)P(C)N.[C-]#[O+] | 3.45 ± 0.02 | 0.54 ± 0.03 | loss of carbon monoxide |
| CCC(=O)Cl.CP=N | 3.74 ± 0.02 | 1.44 ± 0.02 |  |

O=C1PCCS1

| product | barrier (eV) | reaction energy (eV) | kind |
|---|---|---|---|
| O=C=PCCS | 2.27 ± 0.02 | 0.73 ± 0.02 |  |
| C1CSP1.[C-]#[O+] | 2.28 ± 0.02 | 0.59 ± 0.02 | loss of carbon monoxide |
| OC1=PCCS1 | 2.47 ± 0.02 | 0.48 ± 0.02 | [1,3] hydrogen shift |
| C=C.S=C1OP1 | 2.83 ± 0.02 | 2.47 ± 0.02 | loss of ethylene |
| O=CPCC=S | 2.94 ± 0.02 | 1.34 ± 0.02 |  |
| C=CPC(=O)S | 3.53 ± 0.02 | 0.96 ± 0.02 |  |
| C=PC(=O)SC | 3.91 ± 0.02 | 0.83 ± 0.02 |  |
| C=CPC(O)=S | 3.98 ± 0.09 | 1.05 ± 0.02 |  |

N=C([O-])CC(F)F

| product | barrier (eV) | reaction energy (eV) | kind |
|---|---|---|---|
| NC(=O)C[C-](F)F | 1.47 ± 0.02 | 1.33 ± 0.02 | [1,4] hydrogen shift |
| CC(F)F.N#C[O-] | 2.00 ± 0.02 | -0.21 ± 0.02 |  |
| [NH-]/C(O)=C/C(F)F | 2.15 ± 0.02 | 0.84 ± 0.02 | [1,3] hydrogen shift |
| N/C([O-])=C/C(F)F | 2.23 ± 0.02 | 0.27 ± 0.02 | [1,3] hydrogen shift |
| N/C([O-])=C\C(F)F | 2.31 ± 0.02 | 0.39 ± 0.02 | [1,3] hydrogen shift |
| F.N=C([O-])/C=C/F | 2.64 ± 0.02 | -0.20 ± 0.02 | loss of hydrogen fluoride |
| [O-]/C=N\CC(F)F | 3.93 ± 0.02 | 0.35 ± 0.02 |  |

C=C/C=C/NC.CP1CCCO1

| product | barrier (eV) | reaction energy (eV) | kind |
|---|---|---|---|
| C=C[C@@H]([CH-][NH2+]C)[C@@H]1CCP(C)O1 | 3.40 ± 0.04 | 1.65 ± 0.04 | addition |

COC(C)C#CC(C)=O

| product | barrier (eV) | reaction energy (eV) | kind |
|---|---|---|---|
| C=O.CC=C=CC(C)=O | 1.94 ± 0.02 | 0.23 ± 0.02 | loss of formaldehyde |
| C=CC#CC(C)=O.CO | 3.10 ± 0.02 | 0.69 ± 0.02 | loss of methanol |
| COC1CC1=C=C(C)O | 3.34 ± 0.02 | 1.28 ± 0.02 |  |
| COC(C)C(C)=C=C=O | 3.69 ± 0.02 | 0.05 ± 0.02 | [1,3] shift of a group |
| C#CC(C)=O.C=COC | 3.75 ± 0.02 | 1.10 ± 0.02 |  |

CC1CCCC/C1=C/Br

| product | barrier (eV) | reaction energy (eV) | kind |
|---|---|---|---|
| C=CCC(C)C(=C)CBr | 3.13 ± 0.03 | 0.95 ± 0.03 |  |
| C[C@@H]1C[C@H]2CC[C@]21CBr | 4.90 ± 0.03 | 1.16 ± 0.03 |  |

C=C[C@@]1(N=C)O[C@@H]1C=O

| product | barrier (eV) | reaction energy (eV) | kind |
|---|---|---|---|
| C=CC1=NCOC=CO1 | 0.89 ± 0.03 | -0.62 ± 0.03 | [3,3] sigmatropic shift |
| C=C/C(=N/C)OC=C=O | 2.09 ± 0.03 | 0.10 ± 0.03 |  |
| C#N.C/C=C1/OC1C=O | 2.36 ± 0.03 | 0.53 ± 0.03 | loss of hydrogen cyanide |
| C=N/C(=C/C)C(=O)C=O | 2.72 ± 0.09 | -0.77 ± 0.03 |  |

C#CC/N=C(/C)C=C

| product | barrier (eV) | reaction energy (eV) | kind |
|---|---|---|---|
| C#C/C=N\C(C)=C/C | 1.54 ± 0.02 | -0.13 ± 0.02 | [1,5] hydrogen shift |
| C=CC1(C)C=CC=N1 | 3.01 ± 0.02 | -1.56 ± 0.02 |  |